Calculated relative energies of isomers, kcal/mol (gas phase, electronic energies; best shapes found; machine-learned potential, ±0.3 kcal/mol)

N#CC(N)=S < N#CC(=N)S < N=C1SC1=N
0.0, 11.2, 33.7